Lowest calculated barriers found (gas phase, electronic energies; relative to separate molecules)

C1=NC2=C(CS2)O1.CC1=CC=NS1
→ C=C1SN=C[C@@H]1[C@]12CS[C@H]1N=CO2: barrier 32 ± 1 kcal/mol, ΔE -18 ± 1 kcal/mol  (addition)
→ Cc1cc(C23CSC2=NCO3)ns1: barrier 43 ± 1 kcal/mol, ΔE -24 ± 1 kcal/mol  (addition)
→ C[C-]1C2C=N[S+]1SCc1ocnc12: barrier 44 ± 2 kcal/mol, ΔE -7 ± 1 kcal/mol
→ Cc1sncc1C12CSC1=NCO2: barrier 44 ± 1 kcal/mol, ΔE -22 ± 1 kcal/mol  (addition)